Lowest calculated barriers found (electronic energies, gas phase; relative to the pair in contact; products in contact; machine-learned potential, ±0.6 kcal/mol)

C=NCCCO.C=[NH2+]
- C=N.C=[NH+]CCCO: Ea = 1 kcal/mol, ΔE -2 kcal/mol  (hydrogen transfer between molecules)